Calculated reactions (gas phase, no zero-point energy; reactants and products apart; closed-shell steps only; machine-learned potential)

C[C@H]1SCCC(=C=O)[C@@:1]1([CH3:2])[F:3]>>CC1SCCC(=C=O)[C:1]1=[CH2:2].[FH:3]
broken C1–F3, C2–H4; formed F3–H4
Ea = 53.1 ± 0.8 kcal/mol, energy change 15.6 ± 0.8 kcal/mol

C[C@H]1SCC[C:1](=[C:2]=O)[C@]1(F)[CH3:3]>>C[C@H]1SCC[C@H:1]2[C@]1(F)[CH2:3][C:2]2=O
broken C3–H4; formed C1–H4, C2–C3
Ea = 73.4 ± 0.8 kcal/mol, energy change -1.2 ± 0.8 kcal/mol

C[C@H]1SCC[C:1](=C=[O:2])[C@:3]1(F)[CH3:4]>>CC(SCC[C:1]#C[OH:2])[C:3](F)=[CH2:4]
broken C1–C3, C4–H5; formed O2–H5
Ea = 79.7 ± 0.8 kcal/mol, energy change 53.6 ± 0.8 kcal/mol

C[C@@H]1[C@](C)(F)C(=C=O)[CH2:3][CH2:2][S:1]1>>C[C@H]([C@](C)(F)C(=C=O)[CH:3]=[CH2:2])[SH:1]
broken S1–C2, C3–H4; formed S1–H4
Ea = 82.4 ± 0.8 kcal/mol, energy change 20.3 ± 0.8 kcal/mol

C[C@H:1]1SCC[C:2](=C=[O:3])[C@@:4]1(C)F>>C/[C:1](SCC[C:2]#C[OH:3])=[C:4](\C)F
broken C1–H5, C2–C4; formed O3–H5
Ea = 97.0 ± 0.8 kcal/mol, energy change 52.2 ± 0.8 kcal/mol


F[C:4]1(C=[CH2:3])C[NH:5]1.c1cn([OH:2])c(=[NH:1])o1>>F/[C:4](=C/[CH2:3][NH:1]c1occ[n+]1[O-:2])C[NH2:5]
broken O2–H6, C4–N5; formed N1–C3, H6–N5
Ea = 34.8 ± 0.9 kcal/mol, energy change -27.4 ± 0.9 kcal/mol

FC1([CH:3]=[CH2:2])CN1.N=c1occn1[OH:1]>>N=c1occn1[O:1][CH2:2][CH2:3]C1(F)CN1
broken O1–H4; formed O1–C2, H4–C3
Ea = 52.2 ± 0.9 kcal/mol, energy change -18.1 ± 0.9 kcal/mol


CC[C:1]1([CH2:2][SiH3:3])CN(C)[O:4]1>>CC[C:1](CN(C)[O:4][SiH3:3])=[CH2:2]
broken C1–O4, C2–Si3; formed Si3–O4
Ea = 30.2 ± 0.6 kcal/mol, energy change -26.4 ± 0.6 kcal/mol

CC[C:1]1(C[SiH3])[CH2:2][N:3](C)[O:4]1>>CC[C:1](C[SiH3])=[O:4].C[N:3]=[CH2:2]
broken C1–C2, N3–O4
Ea = 38.8 ± 2.1 kcal/mol, energy change -30.2 ± 0.6 kcal/mol


CO[C@H:1]1[C:2](=O)[C@H:3]1C>>CO/[CH:1]=[CH:3]\C.[O+]#[C-:2]
broken C1–C2, C2–C3
Ea = 30.9 ± 0.3 kcal/mol, energy change -24.3 ± 0.3 kcal/mol

CO[C@H:1]1[C:2](=O)[C@H:3]1C>>CO/[C:1]([CH:2]=O)=[CH:3]\C
broken C1–H4, C2–C3; formed C2–H4
Ea = 57.5 ± 0.3 kcal/mol, energy change -28.0 ± 0.3 kcal/mol

CO[C@H:1]1[C:2](=O)[C@H:3]1C>>CO/[CH:1]=[C:3](\C)[CH:2]=O
broken C1–C2, C3–H4; formed C2–H4
Ea = 65.2 ± 0.3 kcal/mol, energy change -32.7 ± 0.3 kcal/mol

CO[C@H:1]1[C:2](=O)[C@H:3]1C>>CO[C:1](=[C:2]=O)[CH2:3]C
broken C1–H4, C2–C3; formed C3–H4
Ea = 68.0 ± 0.3 kcal/mol, energy change -14.0 ± 0.3 kcal/mol


CCC/[CH:1]=N/C(C)=[N:2]/C>>CCC[CH:1]1N=C(C)[N:2]1C
formed C1–N2
Ea = 32.1 ± 0.6 kcal/mol, energy change 6.5 ± 0.6 kcal/mol

C/N=C(C)/[N:4]=C/[CH2:3][CH2:2][CH3:1]>>C/N=C(\C)[NH:4]C=[CH2:3].[CH2:1]=[CH2:2]
broken C1–H5, C2–C3; formed N4–H5
Ea = 56.6 ± 0.7 kcal/mol, energy change 24.9 ± 0.6 kcal/mol

CC[CH2:1]/C=[N:2]/C(C)=N/C>>CC/[CH:1]=C/[NH:2]/C(C)=N/C
broken C1–H3; formed N2–H3
Ea = 68.3 ± 0.6 kcal/mol, energy change -1.7 ± 0.6 kcal/mol

CCC/[CH:1]=[N:2]/[C:3](C)=[N:4]/C>>CCC[C:1]#[N:2].C[C:3][NH:4]C
broken C1–H5, N2–C3; formed N4–H5
Ea = 74.7 ± 0.7 kcal/mol, energy change 38.0 ± 0.6 kcal/mol


C[C@H]1CC[C@@:1](ON)([NH2:2])[S:3]1>>CC(CC[C:1](ON)=[NH:2])[SH:3]
broken C1–S3, N2–H4; formed S3–H4
Ea = 48.2 ± 0.6 kcal/mol, energy change 7.6 ± 0.6 kcal/mol

C[C@H]1CC[C@:1]([NH2:2])([O:3]N)S1>>CC1CC[C:1](=[NH:2])S1.N[OH:3]
broken C1–O3, N2–H4; formed O3–H4
Ea = 49.5 ± 0.6 kcal/mol, energy change 11.2 ± 0.6 kcal/mol


OCC#CC1=C[NH:1][C@@H:2]2C[C@H:3]1[O:4]2>>OCC#C/C(C=[NH:1])=[CH:3]/C[CH:2]=[O:4]
broken N1–C2, C3–O4
Ea = 26.3 ± 0.8 kcal/mol, energy change -6.3 ± 0.8 kcal/mol

OCC#CC1=CN[C@@H:1]2C[C@H]1[O:2]2>>OCC#CC1=C[NH+]=[CH:1]CC1[O-:2]
broken C1–O2
Ea = 33.8 ± 0.8 kcal/mol, energy change 28.9 ± 0.8 kcal/mol

OCC#CC1=C[NH:1][C@@H:2]2C[C@H]1[O:3]2>>OCC#CC1=C[N:1]=[CH:2]CC1[OH:3]
broken N1–H4, C2–O3; formed O3–H4
Ea = 60.0 ± 0.8 kcal/mol, energy change -15.4 ± 0.8 kcal/mol

C(C1=CN[C@@H]2C[C@H]1O2)#[C:3][CH2:2][OH:1]>>C(C1=CN[C@@H]2C[C@H]1O2)#[CH:3].[O:1]=[CH2:2]
broken O1–H4, C2–C3; formed C3–H4
Ea = 76.8 ± 2.1 kcal/mol, energy change 20.2 ± 0.8 kcal/mol

OCC#CC1=C[NH:1][C@@H:2]2O[C@H]1[CH2:3]2>>OCC#CC1=C[N:1]=[CH:2]OC1[CH3:3]
broken N1–H4, C2–C3; formed C3–H4
Ea = 88.6 ± 0.8 kcal/mol, energy change -18.6 ± 0.8 kcal/mol


C=C1CC(=N)[CH:1]=[C:2](Cl)[CH:3]1Br>>C=C1CC(=N)[C@@H:1]2[C@H:2](Cl)[C@:3]12Br
broken C3–H4; formed C1–C3, C2–H4
Ea = 73.7 ± 2.1 kcal/mol, energy change 17.5 ± 0.7 kcal/mol

C=C1CC(=N)C=[C:1]([Cl:2])[CH:3]1Br>>C=C1CC(=N)C=[C:1]=[C:3]1Br.[ClH:2]
broken C1–Cl2, C3–H4; formed Cl2–H4
Ea = 97.0 ± 0.7 kcal/mol, energy change 62.5 ± 0.7 kcal/mol

C=C1C(Br)C(Cl)=C[C:2](=[NH:3])[CH2:1]1>>C=C(C(Br)/C(Cl)=C\[C:2]#[N:3])[CH3:1]
broken C1–C2, N3–H4; formed C1–H4
Ea = 99.8 ± 0.8 kcal/mol, energy change 8.9 ± 0.7 kcal/mol

C=C1C[C:1](=[NH:2])[CH:3]=C(Cl)C1Br>>C=C(C[C:1]#[N:2])C(Br)C(Cl)=[CH2:3]
broken C1–C3, N2–H4; formed C3–H4
Ea = 103.8 ± 0.7 kcal/mol, energy change 10.4 ± 0.7 kcal/mol


CC1(C)CC[CH2:3][CH:2]1[CH2:1]C>>CC1(C)CC[CH:3]=[CH:2]1.C[CH3:1]
broken C1–C2, C3–H4; formed C1–H4
Ea = 117.4 ± 0.4 kcal/mol, energy change 20.9 ± 0.4 kcal/mol

CCC1CC[CH2:1][C:2]1(C)[CH3:3]>>CC[C@H]1CC[C@@H:1]([CH3:3])[C@H:2]1C
broken C1–H4, C2–C3; formed C1–C3, C2–H4
Ea = 130.6 ± 2.0 kcal/mol, energy change 1.6 ± 0.4 kcal/mol


C=CCC(=[NH:1])[O:2][CH2:3][SH:4]>>C=CCC([NH2:1])=[O:2].[CH2:3]=[S:4]
broken O2–C3, S4–H5; formed N1–H5
Ea = 40.0 ± 0.6 kcal/mol, energy change 5.8 ± 0.6 kcal/mol

C=CCC(=N)[O:1][CH2:2][SH:3]>>C=CCC(=N)[OH:1].[CH2:2]=[S:3]
broken O1–C2, S3–H4; formed O1–H4
Ea = 49.1 ± 0.6 kcal/mol, energy change 16.9 ± 0.6 kcal/mol

N=C(C[CH:2]=[CH2:1])OC[SH:3]>>N=C1C[CH2:2][CH2:1][S:3]CO1
broken S3–H4; formed C1–S3, C2–H4
Ea = 62.0 ± 0.6 kcal/mol, energy change -14.9 ± 0.6 kcal/mol

C=CC[C:1](=[NH:2])[O:3]CS>>C=CC[C:1]#[N:2].SC[OH:3]
broken C1–O3, N2–H4; formed O3–H4
Ea = 64.1 ± 0.6 kcal/mol, energy change 10.9 ± 0.6 kcal/mol

C=C[CH2:1]C(OCS)=[NH:2]>>C=C/[CH:1]=C(\OCS)[NH2:2]
broken C1–H3; formed N2–H3
Ea = 69.2 ± 0.6 kcal/mol, energy change 10.3 ± 0.6 kcal/mol

SCOC([CH2:3][CH:2]=[CH2:1])=[NH:4]>>SCOC(=[CH2:3])[NH2:4].[CH:1]#[CH:2]
broken C1–H5, C2–C3; formed N4–H5
Ea = 79.0 ± 0.6 kcal/mol, energy change 50.8 ± 0.6 kcal/mol


CC1=C(S)[P:1]2C[C:2]12C>>CC1=[C:2](C)C[P:1]=C1S
broken P1–C2
Ea = 24.1 ± 2.1 kcal/mol, energy change -28.6 ± 0.6 kcal/mol

CC12[C:1](C)=C(S)[P:2]1[CH2:3]2>>C[C@]12[C@:1](C)(C(S)=[P:2]1)[CH2:3]2
broken P2–C3; formed C1–C3
Ea = 29.3 ± 0.6 kcal/mol, energy change 7.7 ± 0.6 kcal/mol

C[C:3]12C[P:2]1C(S)=C2[CH3:1]>>C[CH:3]1C[P:2]=C(S)C1=[CH2:1]
broken C1–H4, P2–C3; formed C3–H4
Ea = 70.7 ± 0.6 kcal/mol, energy change -21.8 ± 0.6 kcal/mol

CC12C([CH3:1])=C(S)[P:2]1[CH2:3]2>>CC1([CH3:3])C(=[CH2:1])C(S)=[P:2]1
broken C1–H4, P2–C3; formed C3–H4
Ea = 71.5 ± 2.1 kcal/mol, energy change -6.7 ± 0.6 kcal/mol


O=C=[C:1]=N[CH2:2][N:3]=O>>O=C=[C:1](N=[CH2:2])[N:3]=O
broken C2–N3; formed C1–N3
Ea = 16.8 ± 2.1 kcal/mol, energy change -29.1 ± 0.5 kcal/mol